Calculated reactions, lowest barriers found (gas phase, no zero-point energy; reactants and products apart; closed-shell steps only; ±3 kJ/mol)

**CC(=O)CC=[N+]=[N-].CN**
- C[NH2+][CH-]CC(C)=O.N#N: barrier 111 kJ/mol, reaction energy -57 kJ/mol  (substitution at carbon)
- CC(=O)CC#[N+][NH-].CN: barrier 143 kJ/mol, reaction energy 85 kJ/mol  (hydrogen shift, carried by another molecule)
- CNN/N=C\CC(C)=O: barrier 231 kJ/mol, reaction energy -10 kJ/mol  (addition)
- CC(=O)C/C=N\N(C)N: barrier 368 kJ/mol, reaction energy -5 kJ/mol

**C/C=C/C(=N/C)[C@H]1N[C@@H]1[SiH3]**
- C/C=C/C(=N/C)C1[NH2+][C-]1[SiH3]: barrier 276 kJ/mol, reaction energy 201 kJ/mol  ([1,2] hydrogen shift)
- C=NC(/C=C/C)=C/NC[SiH3]: barrier 285 kJ/mol, reaction energy -25 kJ/mol
- C/C=C/C(/C=N/C[SiH3])=N/C: barrier 288 kJ/mol, reaction energy -43 kJ/mol
- C/N=C1/C[C@H](C)[SiH2][C@H]2N[C@H]12: barrier 394 kJ/mol, reaction energy 4 kJ/mol

**CBN(C)C(C)(F)Br**
- C[BH-](F)/[N+](C)=C(/C)Br: barrier 136 kJ/mol, reaction energy -31 kJ/mol  ([1,3] shift of a group)
- C=C(Br)N(C)BC.F: barrier 248 kJ/mol, reaction energy 76 kJ/mol  (loss of hydrogen fluoride)
- CB/N=C(/C)Br.CF: barrier 400 kJ/mol, reaction energy 94 kJ/mol  (loss of fluoromethane)

**NC(S)CO.O/N=C1\CNN1**
- N[C@H](CO)S[C@@]1([N-]O)CN[NH2+]1: barrier 186 kJ/mol, reaction energy 169 kJ/mol  (addition)
- CNN/C(=N/O)OCC(N)S: barrier 330 kJ/mol, reaction energy -89 kJ/mol